Easiest reactions found, calculated (gas phase, electronic energies; relative to separate molecules; closed-shell steps only)

Reactant: C=CO.N#CCF
Product: N=C(CF)CC=O
Reaction energy: -0.88 ± 0.02 eV
Barrier: 0.93 ± 0.02 eV

Reactant: C=CO.N#CCF
Product: O=CC/N=C/CF
Reaction energy: -0.45 ± 0.02 eV
Barrier: 1.82 ± 0.02 eV

Reactant: C=CO.N#CCF
Product: CC(O)N=C=CF
Reaction energy: 0.29 ± 0.02 eV
Barrier: 1.91 ± 0.02 eV

Reactant: C=CO.N#CCF
Product: OCCN=C=CF
Reaction energy: 0.58 ± 0.02 eV
Barrier: 2.32 ± 0.02 eV

* * *

Reactant: C=CO.CCCC#N
Product: CCCC(=N)CC=O
Reaction energy: -0.54 ± 0.02 eV
Barrier: 1.02 ± 0.02 eV

Reactant: C=CO.CCCC#N
Product: CCC=C=NC(C)O
Reaction energy: 0.20 ± 0.02 eV
Barrier: 1.80 ± 0.03 eV

Reactant: C=CO.CCCC#N
Product: CCC/C=N/CC=O
Reaction energy: -0.20 ± 0.02 eV
Barrier: 2.03 ± 0.02 eV

Reactant: C=CO.CCCC#N
Product: C=COC(=N)CCC
Reaction energy: -0.29 ± 0.02 eV
Barrier: 2.26 ± 0.02 eV

Reactant: C=CO.CCCC#N
Product: CCC=C=NCCO
Reaction energy: 0.48 ± 0.02 eV
Barrier: 2.32 ± 0.03 eV

* * *

Reactant: C=CO.CC(=O)CC#N
Product: CC(O)(CC#N)CC=O
Reaction energy: -1.06 ± 0.03 eV
Barrier: 0.63 ± 0.03 eV

Reactant: C=CO.CC(=O)CC#N
Product: C/C(=C/C#N)OC(C)O
Reaction energy: -0.76 ± 0.03 eV
Barrier: 1.30 ± 0.03 eV

Reactant: C=CO.CC(=O)CC#N
Product: C=C(CC#N)OC(C)O
Reaction energy: -0.49 ± 0.03 eV
Barrier: 1.49 ± 0.03 eV

Reactant: C=CO.CC(=O)CC#N
Product: C=COC(C)(O)CC#N
Reaction energy: -0.45 ± 0.03 eV
Barrier: 1.55 ± 0.03 eV

* * *

Reactant: C=CO.N#CCC1CC1
Product: N=C(CC=O)CC1CC1
Reaction energy: -0.56 ± 0.03 eV
Barrier: 1.12 ± 0.03 eV

Reactant: C=CO.N#CCC1CC1
Product: O=CC/N=C/CC1CC1
Reaction energy: -0.23 ± 0.03 eV
Barrier: 1.99 ± 0.03 eV

Reactant: C=CO.N#CCC1CC1
Product: CC(O)C1(CC#N)CC1
Reaction energy: -1.08 ± 0.03 eV
Barrier: 3.77 ± 0.03 eV

Reactant: C=CO.N#CCC1CC1
Product: C=C(O)C(=N)CC1CC1
Reaction energy: -0.63 ± 0.03 eV
Barrier: 3.97 ± 0.03 eV

Reactant: C=CO.N#CCC1CC1
Product: C=C=NC(O)CC1CC1
Reaction energy: 0.21 ± 0.03 eV
Barrier: 4.23 ± 0.09 eV

* * *

Reactant: C=CO.CC(C)CC#N
Product: CC(C)CC(=N)CC=O
Reaction energy: -0.51 ± 0.03 eV
Barrier: 1.04 ± 0.03 eV

Reactant: C=CO.CC(C)CC#N
Product: CC(C)C/C=N/CC=O
Reaction energy: -0.20 ± 0.03 eV
Barrier: 2.01 ± 0.03 eV

Reactant: C=CO.CC(C)CC#N
Product: CC(C)CC(=N)/C=C\O
Reaction energy: -0.77 ± 0.03 eV
Barrier: 2.91 ± 0.03 eV

* * *

Reactant: C=CO.N#CCc1ccc(N)cc1
Product: N=C(CC=O)Cc1ccc(N)cc1
Reaction energy: -0.69 ± 0.04 eV
Barrier: 1.11 ± 0.04 eV

Reactant: C=CO.N#CCc1ccc(N)cc1
Product: Nc1ccc(C=C=NCCO)cc1
Reaction energy: 0.27 ± 0.04 eV
Barrier: 2.08 ± 0.04 eV

* * *

Reactant: CCC#N.O
Product: CCC(=N)O
Reaction energy: -0.36 ± 0.02 eV
Barrier: 2.43 ± 0.02 eV

* * *

Reactant: N#CCc1ccco1.O
Product: N=C(O)Cc1ccco1
Reaction energy: -0.47 ± 0.03 eV
Barrier: 2.41 ± 0.03 eV

Reactant: N#CCc1ccco1.O
Product: N#CCC1(O)CC=CO1
Reaction energy: -0.16 ± 0.03 eV
Barrier: 2.64 ± 0.03 eV

Reactant: N#CCc1ccco1.O
Product: N#CCC1=CCC(O)O1
Reaction energy: -0.16 ± 0.03 eV
Barrier: 2.69 ± 0.03 eV

Reactant: N#CCc1ccco1.O
Product: N#CCC1=CC(O)CO1
Reaction energy: 0.17 ± 0.03 eV
Barrier: 2.71 ± 0.03 eV